Computed reactions, easiest found (electronic energies, gas phase; products apart; closed-shell steps only)

Reactions of C[C@H](S)[C@H](Br)C(=O)O

| product | barrier (kcal/mol) | reaction energy (kcal/mol) |
|---|---|---|
| C[C@@H]1SC(O)(O)[C@H]1Br | 49.8 ± 0.6 | +17.5 ± 0.6 |
| C[C@@H]1SC(=O)[C@H]1Br.O | 50.3 ± 0.6 | +18.9 ± 0.6 |
| C/C=C(\Br)C(=O)O.S | 69.9 ± 0.6 | +20.5 ± 0.6 |
| CC(S)C(Br)=C(O)O | 75.1 ± 0.6 | +23.2 ± 0.6 |
| CC(S)CBr.O=C=O | 81.2 ± 0.6 | -7.2 ± 0.6 |
| CC=S.O=C(O)CBr | 86.9 ± 0.6 | +25.8 ± 0.6 |

---

Reactions of CNC(O)C(=O)OC

| product | barrier (kcal/mol) | reaction energy (kcal/mol) |
|---|---|---|
| CN.COC(=O)C=O | 38.3 ± 0.6 | +20.3 ± 0.6 |
| CN[C@H]1O[C@]1(O)OC | 53.4 ± 0.6 | +30.1 ± 0.6 |
| C/N=C/C(=O)OC.O | 55.6 ± 0.6 | +12.6 ± 0.6 |
| C/N=C\O.CO[C]O | 61.2 ± 0.6 | +59.9 ± 0.6 |
| C=N.CO/C(O)=C\O | 73.9 ± 0.6 | +49.9 ± 0.6 |
| C=N.CO/C(O)=C/O | 76.9 ± 0.6 | +48.7 ± 0.6 |
| CN/C(O)=C(\O)OC | 81.8 ± 0.6 | +26.2 ± 0.6 |

---

Reactions of C[C@]1(CF)C[C@H]1F

| product | barrier (kcal/mol) | reaction energy (kcal/mol) |
|---|---|---|
| C=CC(C)(F)CF | 64.2 ± 2.1 | -10.0 ± 0.5 |
| C/C(F)=C(\C)CF | 68.4 ± 0.5 | -11.7 ± 0.5 |
| C=C(C)C(F)CF | 73.2 ± 0.6 | -8.2 ± 0.5 |
| C[C@]1(F)CC[C@H]1F | 75.0 ± 0.5 | -9.2 ± 0.5 |
| CC1(CF)C=C1.F | 78.8 ± 0.5 | +36.4 ± 0.5 |